Isomers, calculated energies in kcal/mol (gas phase, no zero-point energy; best shapes found; machine-learned potential, ±0.5 kcal/mol)

CB1C=C1C(C)C < C#CB(C)CCC < C=C1B(C)CC1C < C#CB(C)C(C)C
0.0, 3.1, 3.4, 4.1